Lowest calculated barriers found (electronic energies, gas phase; reactants and products apart; closed-shell steps only)

From NOCNCCC(=O)C=O
→ C=NCCC(=O)C=O.NO: ΔE 78 ± 3 kJ/mol, barrier 245 ± 3 kJ/mol
→ NOC/[NH+]=C\C/C([O-])=C\O: ΔE 168 ± 9 kJ/mol, barrier 253 ± 9 kJ/mol  ([1,5] hydrogen shift)
→ NOCNCC[C]O.[C-]#[O+]: ΔE 220 ± 3 kJ/mol, barrier 291 ± 3 kJ/mol  (loss of carbon monoxide)
→ C=O.NOCN1CCC1=O: ΔE 63 ± 3 kJ/mol, barrier 355 ± 3 kJ/mol  (loss of formaldehyde)
From C[C@H]1C[C@H]2C[C@@]2(C)S1
→ CC1=C(C)SC(C)C1: ΔE -56 ± 2 kJ/mol, barrier 255 ± 2 kJ/mol
→ C=C1C[C@H](C)S[C@@H]1C: ΔE -31 ± 2 kJ/mol, barrier 256 ± 3 kJ/mol
→ C=CC[C@H]1C[C@@]1(C)S: ΔE 79 ± 2 kJ/mol, barrier 297 ± 3 kJ/mol
→ C/C=C/[C@H]1C[C@@]1(C)S: ΔE 66 ± 2 kJ/mol, barrier 298 ± 9 kJ/mol
→ C=C1S[C@@H](C)C[C@H]1C: ΔE -44 ± 2 kJ/mol, barrier 304 ± 9 kJ/mol
→ C=C1CCCC(C)S1: ΔE -40 ± 2 kJ/mol, barrier 313 ± 9 kJ/mol
From N=C/C(=C\Br)OCF
→ N=C[C-](CBr)/[O+]=C\F: ΔE 184 ± 9 kJ/mol, barrier 247 ± 2 kJ/mol  ([1,4] hydrogen shift)
→ [O-]C(/C=[NH+]\CF)=C/Br: ΔE 67 ± 2 kJ/mol, barrier 279 ± 2 kJ/mol  ([1,4] shift of a group)
→ N=C/C(=[C-]\Br)[OH+]CF: ΔE 310 ± 2 kJ/mol, barrier 314 ± 2 kJ/mol  ([1,3] hydrogen shift)
→ N=CC(=O)C(Br)CF: ΔE -58 ± 2 kJ/mol, barrier 324 ± 2 kJ/mol  ([1,3] shift of a group)
→ C=O.N=C/C(F)=C\Br: ΔE 76 ± 2 kJ/mol, barrier 331 ± 2 kJ/mol  (loss of formaldehyde)
From C1CN2OC2N1
→ O=C1NCCN1: ΔE -300 ± 2 kJ/mol, barrier 181 ± 9 kJ/mol
→ OC1N=CCN1: ΔE -177 ± 2 kJ/mol, barrier 201 ± 9 kJ/mol
→ ON1C=NCC1: ΔE -39 ± 2 kJ/mol, barrier 261 ± 2 kJ/mol
From CC(C)[C@](N)(F)[C@H](C)Cl
→ CC(C)C(=N)C(C)Cl.F: ΔE 66 ± 3 kJ/mol, barrier 179 ± 3 kJ/mol  (loss of hydrogen fluoride)
→ CC(C)=C(N)C(C)Cl.F: ΔE 75 ± 3 kJ/mol, barrier 201 ± 3 kJ/mol  (loss of hydrogen fluoride)
→ CC(C)[C@H](C)[C@](N)(F)Cl: ΔE 17 ± 3 kJ/mol, barrier 284 ± 3 kJ/mol
→ C[C-](Cl)C([NH3+])(F)C(C)C: ΔE 302 ± 3 kJ/mol, barrier 308 ± 3 kJ/mol  ([1,3] hydrogen shift)
→ C/C(Cl)=C(\N)C(C)C.F: ΔE 82 ± 3 kJ/mol, barrier 326 ± 3 kJ/mol  (loss of hydrogen fluoride)
→ CC(C)[C@](C)(N)[C@@H](F)Cl: ΔE 42 ± 3 kJ/mol, barrier 357 ± 3 kJ/mol
→ CC(C)=C(F)C(C)Cl.N: ΔE 97 ± 3 kJ/mol, barrier 362 ± 3 kJ/mol  (loss of ammonia)
From CCC[C@H]1C2=NC[C@H]1C=N2
→ C=NC1=NC=CC1CCC: ΔE -283 ± 3 kJ/mol, barrier 77 ± 3 kJ/mol  (ring opening)
From C=C(CCC)O/C(C)=C\C
→ C=C=CCC.CCC(C)=O: ΔE 80 ± 2 kJ/mol, barrier 257 ± 2 kJ/mol
From C=C(CC)NS.CNC(C)SP
→ CC[C@H](CN(C)[C@H](C)SP)NS: ΔE -50 ± 4 kJ/mol, barrier 391 ± 4 kJ/mol  (addition)
From CC/C=C(\Cl)Br.NSC1=C2[CH-][NH+]21
→ CC[C@H](C1=C(SN)N=C1)[C@H](Cl)Br: ΔE -365 ± 4 kJ/mol, barrier 54 ± 4 kJ/mol
From CC1(C#CO)CNC1(O)O
→ CC(=C=CO)CNC(=O)O: ΔE -183 ± 3 kJ/mol, barrier 131 ± 3 kJ/mol
→ CC(C#CO)(CN)C(=O)O: ΔE -95 ± 3 kJ/mol, barrier 143 ± 3 kJ/mol
→ CC1(C#CO)CNC1=O.O: ΔE -14 ± 3 kJ/mol, barrier 159 ± 3 kJ/mol  (loss of water)
→ CC(C#CO)CNC(=O)O: ΔE -146 ± 3 kJ/mol, barrier 221 ± 3 kJ/mol
From C[C@H](Cl)[C@H](S)Br.P/C=C/CCS
→ C[C@H](Cl)[C@@H](Br)S[C@H](CP)CCS: ΔE -93 ± 4 kJ/mol, barrier 166 ± 4 kJ/mol  (addition)
→ C[C@H](Cl)[C@@H](Br)S[C@@H](P)CCCS: ΔE -97 ± 4 kJ/mol, barrier 181 ± 4 kJ/mol  (addition)
From COC1(OC)COCCO1
→ COCCOCC(=O)OC: ΔE -25 ± 2 kJ/mol, barrier 327 ± 2 kJ/mol
→ C=COC(CO)(OC)OC: ΔE 43 ± 2 kJ/mol, barrier 351 ± 2 kJ/mol
→ COC1(OC)COC(C)O1: ΔE -42 ± 2 kJ/mol, barrier 364 ± 2 kJ/mol
→ COC(C)(OC)OCC=O: ΔE 0 ± 2 kJ/mol, barrier 393 ± 9 kJ/mol